Hydrogen shift: 12 computed examples (gas phase, electronic energies; closed-shell steps only; from a machine-learned potential)

(barrier, reaction energy; kJ/mol)
Nc1ccc(CC(=S)CC(=O)O)cc1 | N=C1C=CC(CC(=S)CC(=O)O)=CC1 | 344 ± 4 | 118 ± 4
O=S([O-])Cc1ccc(F)cc1 | O=S(O)Cc1c[c-]c(F)cc1 | 318 ± 3 | 204 ± 3
N#CCC(=S)Cc1cccs1 | N#C/C=C(/[S-])CC1=[S+]CC=C1 | 270 ± 3 | 161 ± 3
CC(=O)CC(=S)c1ccc(N)cc1 | CC(=O)CC(=S)C1=CCC(=N)C=C1 | 338 ± 4 | 121 ± 4
N#Cc1ccc(CS(=O)[O-])cc1 | N#CC1=CC/C(=C\S(=O)[O-])C=C1 | 395 ± 4 | 149 ± 4
Cc1ccc(CC(F)=S)cc1 | CC1=CC/C(=C\C(F)=S)C=C1 | 361 ± 3 | 95 ± 3
O=S([O-])Cc1ccncc1 | O=S(O)Cc1c[c-]ncc1 | 354 ± 3 | 278 ± 3
C=N/N=C1\N=CCCC1=O | C=[N+]=NC1=NCCC=C1[O-] | 322 ± 9 | 210 ± 9
FC(F)(F)c1ccc(CC(=S)CCl)cc1 | FC(F)(F)C1=CC/C(=C\C(=S)CCl)C=C1 | 371 ± 4 | 100 ± 4
C=C1[C@H](O)N(C)[C@@H](F)C[C@H]1C | C=C1C(C)[CH-]C(F)[NH+](C)C1O | 320 ± 3 | 293 ± 3
N#Cc1ccc(CS(=O)[O-])cc1 | N#Cc1[c-]cc(CS(=O)O)cc1 | 320 ± 4 | 218 ± 4
CC(=O)OCC(=S)c1ccc(N)cc1 | CC(=O)OCC(=S)C1=CCC(=N)C=C1 | 337 ± 4 | 120 ± 4